Computed reactant, transition state and product (gas phase, electronic energies; machine-learned potential, ±3 kJ/mol)

FC#CC12CCN1C2 → FC=C=C1CC=NC1

Start (Å)
F -3.52 2.09 1.19
C -2.49 1.46 0.77
C -1.52 0.88 0.37
C -0.38 0.15 -0.09
C 0.11 -1.17 0.49
C 1.54 -0.61 0.34
N 1.04 0.73 -0.13
C 0.31 0.44 -1.36
H -0.16 -2.06 -0.07
H -0.17 -1.29 1.53
H 2.18 -1.09 -0.40
H 2.07 -0.50 1.28
H 0.65 -0.38 -1.98
H -0.01 1.33 -1.89

Saddle point (Å), 202 kJ/mol above the start
F -1.82 1.68 2.35
C -1.30 1.06 1.34
C -1.53 0.62 0.17
C -0.81 -0.20 -0.64
C -0.07 -1.24 0.14
C 1.06 -0.19 0.49
N 1.32 0.55 -0.64
C 0.22 0.36 -1.59
H 0.36 -2.04 -0.46
H -0.60 -1.62 1.00
H 1.95 -0.46 1.06
H 0.38 0.51 1.25
H 0.52 -0.34 -2.37
H -0.05 1.31 -2.05

Product (Å), -221 kJ/mol from the start
F -3.58 0.83 0.46
C -2.35 1.14 0.93
C -1.27 0.60 0.46
C -0.15 0.10 0.01
C 0.55 -1.15 0.51
C 1.77 -1.16 -0.38
N 1.87 -0.22 -1.23
C 0.70 0.66 -1.12
H -0.05 -2.05 0.39
H 0.82 -1.07 1.57
H 2.54 -1.92 -0.31
H -2.39 1.88 1.72
H 0.17 0.67 -2.07
H 1.03 1.68 -0.91

Changing bonds at start, saddle and product (Å; atoms numbered as listed): C4–N7 1.54, 2.26, 2.39; C6–H12 1.09, 1.24, 5.56; C2–H12 4.99, 1.77, 1.08


O=CC#C/C(=N/S)NO → O=CC#C/C(N[S-])=[NH+]/O ([1,2] hydrogen shift)

Start (Å)
O -3.29 -2.37 -1.27
C -2.10 -2.35 -1.48
C -1.21 -1.40 -0.86
C -0.40 -0.64 -0.37
C 0.47 0.31 0.25
N 1.73 0.11 0.18
S 2.82 1.12 0.98
N -0.21 1.30 0.98
O 0.41 2.57 0.91
H -1.62 -3.06 -2.17
H 3.85 0.29 0.79
H -1.16 1.42 0.64
H 0.63 2.77 1.82

Saddle point (Å), 198 kJ/mol above the start
O -3.03 -2.68 -0.98
C -1.85 -2.59 -1.23
C -1.03 -1.49 -0.74
C -0.31 -0.60 -0.36
C 0.47 0.49 0.15
N 1.76 0.47 -0.04
S 2.84 1.48 0.97
N -0.22 1.43 0.87
O 0.21 2.75 0.76
H -1.32 -3.33 -1.84
H 2.62 -0.03 0.72
H -1.22 1.40 0.77
H 0.99 2.78 1.34

Product (Å), 10 kJ/mol from the start
O -2.89 -2.79 -0.82
C -1.70 -2.71 -0.97
C -0.93 -1.56 -0.54
C -0.27 -0.61 -0.18
C 0.44 0.52 0.29
N 1.75 0.52 0.31
S 2.78 1.63 1.03
N -0.25 1.56 0.86
O 0.13 2.85 0.43
H -1.11 -3.50 -1.46
H 2.18 -0.29 -0.13
H -1.25 1.50 0.74
H 1.01 2.96 0.84

Bond lengths, start to saddle to product (Å; atoms in order): S7–H11 1.34, 1.55, 2.32; N6–H11 2.21, 1.25, 1.01


C[C@H](C1=CS1)[C@@H](O)S → C/C=C1\CS1.OC=S

Start (Å)
C 1.52 0.12 -0.42
C 0.35 -0.06 0.53
C -0.36 -1.32 0.22
C -0.51 -2.44 -0.37
S -2.00 -2.08 0.66
C -0.64 1.11 0.54
O -0.01 2.31 0.88
S -1.52 1.34 -1.05
H 2.17 -0.75 -0.39
H 2.12 0.99 -0.13
H 1.17 0.26 -1.44
H 0.72 -0.13 1.56
H -0.18 -3.20 -1.04
H -1.39 0.94 1.31
H 0.60 2.55 0.17
H -2.13 0.14 -1.03

Saddle point (Å), 111 kJ/mol above the start
C 1.62 -0.03 -0.09
C 0.34 -0.16 0.72
C -0.41 -1.34 0.38
C -0.93 -1.73 -0.81
S -1.91 -2.04 0.83
C -0.68 1.11 0.42
O 0.11 2.25 0.63
S -1.48 1.10 -1.17
H 2.29 -0.86 0.11
H 2.13 0.90 0.17
H 1.39 -0.01 -1.16
H 0.52 -0.06 1.79
H -0.71 -2.51 -1.52
H -1.41 1.07 1.22
H 0.32 2.61 -0.24
H -1.29 -0.52 -1.29

Product (Å), -71 kJ/mol from the start
C 1.94 -0.38 -0.32
C 0.92 -0.75 0.72
C -0.25 -1.29 0.41
C -1.12 -1.70 -0.68
S -1.77 -1.81 1.06
C -1.25 1.81 0.23
O -0.56 2.59 1.06
S -1.34 2.02 -1.38
H 2.87 -0.92 -0.16
H 2.17 0.69 -0.26
H 1.57 -0.60 -1.32
H 1.15 -0.57 1.76
H -0.95 -2.66 -1.14
H -1.74 1.01 0.77
H -0.15 3.29 0.53
H -1.59 -0.94 -1.29

Bond lengths, start to saddle to product (Å; atoms in order): C2–C6 1.54, 1.65, 3.40; S8–H16 1.34, 1.64, 2.97; C4–H16 3.12, 1.35, 1.08